Calculated relative energies of isomers, eV (gas phase, no zero-point energy; best shapes found; machine-learned potential, ±0.012 eV)

C[OH+]CC(C)Br < CC[O+](C)CBr < CC[Br+]COC
0.00, 0.51, 0.65

CCC(=O)C(C)C < CCC(C)(C)C=O < CC1(C)CCC1O < CCOC=C(C)C < C[C@@H]1[C@@H](O)C1(C)C < CC/C(C)=C\OC
0.00, 0.22, 0.75, 0.94, 1.02, 1.10